Computed reactions and their energies (gas phase, electronic energies; relative to separate molecules; products apart, ions in contact; closed-shell steps only; machine-learned potential)

reaction, reaction energy (kcal/mol)
C=CC1CC1=N.CC#CN=S >> C=C[C@@H]1C[C@]12NSN=C=C2C  -50.6 ± 2.1
C=CC1CC1=N.CC#CN=S >> C=C[C@@H]1C[C@]12NC(C)=C=NS2  -45.8 ± 2.1
C=CC1CC1=N.CC#CN=S >> C=CC1=C(NSNC#CC)C1  -21.1 ± 2.1
CN1NC1=C=O.OC1CC1(Cl)Cl >> CN1N[C@@H]1C(=O)[C@]1(O)CC1(Cl)Cl  -53.3 ± 0.8
COCC(CO)OC >> C=C(CO)OC.CO  12.8 ± 0.3
COCC(CO)OC >> C=C(COC)OC.O  7.9 ± 0.3
COCC(CO)OC >> COCC(O)COC  -0.7 ± 0.3
COCC(CO)OC >> C=O.COCCCO  10.8 ± 0.3
COCC(CO)OC >> C=O.COCCOC  22.4 ± 0.3
COCO[P+](O)(O)OC[SiH3] >> C[O+]1CO[PH](O)(O)OC[SiH2]1  16.0 ± 0.7
COCO[P+](O)(O)OC[SiH3] >> COCO[SiH2]CO[PH+](O)O  -1.5 ± 0.7
COCO[P+](O)(O)OC[SiH3] >> COCOP(=O)([OH2+])OC[SiH3]  34.8 ± 0.7
COCO[P+](O)(O)OC[SiH3] >> COCO[P+](O)(O)O[SiH2]C  -52.9 ± 0.7
COCO[P+](O)(O)OC[SiH3] >> COC[O+]([SiH3])P1(O)(O)CO1  32.9 ± 0.7
COCO[P+](O)(O)OC[SiH3] >> C=O.CO[P+](O)(O)OC[SiH3]  9.5 ± 0.7
COCO[P+](O)(O)OC[SiH3] >> C.O=CO[P+](O)(O)OC[SiH3]  0.3 ± 0.7
C=C(/N=C\C)C(C)(C)Br >> C=C/N=C(\C)C(C)(C)Br  -1.4 ± 0.6
C/N=C(\OC)OCCF >> C=CF.CNC(=O)OC  -6.8 ± 0.6
C/N=C(\OC)OCCF >> C.C=NC(=O)OCCF  -3.0 ± 0.6
C/N=C(\OC)OCCF >> C/N=C/OCCF.C=O  20.0 ± 0.6
C=C(C)C(C)(C)C(C)(C)F >> C=C(C)C(C)(C)C(=C)C.F  15.5 ± 0.7
C=C(C)C(C)(C)C(C)(C)F >> C=C(C)F.CC(C)=C(C)C  23.0 ± 0.7
C=C(C)C(C)(C)C(C)(C)F >> CC(C)(F)C1(C)CC1(C)C  5.8 ± 0.7
C=C(C)C(C)(C)C(C)(C)F >> CC1(C)CC(C)(F)C1(C)C  -0.7 ± 0.7
C=C(C)C(C)(C)C(C)(C)F >> C.C#CC(C)(C)C(C)(C)F  30.7 ± 0.7
CCCC(=S)C(O)CN >> C=N.CCC/C(S)=C\O  26.7 ± 0.6
CCCC(=S)C(O)CN >> C=C(O)C(=S)CCC.N  6.2 ± 0.6
CCCC(=S)C(O)CN >> CC/C=C(\S)C(O)CN  4.7 ± 0.6
CCCC(=S)C(O)CN >> CCCC=S.NCC=O  20.4 ± 0.6
CCCC(=S)C(O)CN >> CCCC(=S)C=O.CN  18.6 ± 0.6